Lowest calculated barriers found (gas phase, no zero-point energy; products apart; closed-shell steps only)

reaction, barrier, reaction energy (kJ/mol)
C[C@H]1C[C@H]2CN2[C@@]1(C)Br>>Br.C=C1[C@@H](C)C[C@H]2CN12  118 ± 3  91 ± 3
C[C@H]1C[C@H]2CN2[C@@]1(C)Br>>CC1=N[C@H](CBr)C[C@@H]1C  200 ± 3  -99 ± 3
C[C@H]1C[C@H]2CN2[C@@]1(C)Br>>CC1=N[C@@](C)(Br)[C@@H](C)C1  210 ± 9  -114 ± 3
CC/N=C\[C@H](O)[C@@H](C)CC>>C=CCC.CCN/C=C\O  273 ± 3  97 ± 3
CC/N=C\[C@H](O)[C@@H](C)CC>>C.C=N/C=C(/O)C(C)CC  357 ± 3  45 ± 3
CC/N=C\[C@H](O)[C@@H](C)CC>>C/C=N\C=C/C(C)CC.O  388 ± 9  30 ± 3
CC/N=C\[C@H](O)[C@@H](C)CC>>C=CC(O)/C=N\CC.CC  496 ± 3  103 ± 3